Lowest calculated barriers found (gas phase, electronic energies; relative to separate molecules; machine-learned potential)

reaction, reaction energy, barrier (eV)
C=CC=C.SC1C=CCC1>>S[C@@H]1CC[C@@H]2CC=CC[C@@H]21,-1.76 ± 0.03,1.05 ± 0.03
C=CC=C.SC1C=CCC1>>C=C[C@@H](C)[C@H]1C=CC[C@@H]1S,-0.92 ± 0.03,1.61 ± 0.03
C=CC=C.SC1C=CCC1>>C=C[C@@H](C)[C@@H]1C=C(S)CC1,-1.03 ± 0.03,1.63 ± 0.03
C=CC=C.SC1C=CCC1>>C=C[C@@H](CS)[C@@H]1C=CCC1,-0.74 ± 0.03,2.35 ± 0.09
C=CC=C.SC1C=CCC1>>S[C@@H]1CC[C@@H]2[C@@H]3C[C@@H]3C[C@@H]21,-1.25 ± 0.03,2.43 ± 0.09
NC(=O)C1C=CCC1.c1c[nH]cn1>>N[C@@](O)([C@@H]1C=CCC1)n1ccnc1,0.13 ± 0.04,1.59 ± 0.04
NC(=O)C1C=CCC1.c1c[nH]cn1>>NC(=O)[C@@H]1CC=C[C@H]1[C@@H]1CNC=N1,-0.38 ± 0.04,2.04 ± 0.04
C1=CC(c2ccncc2)CC1.F>>F[C@@H]1CC[C@H](c2ccncc2)C1,-0.60 ± 0.04,1.90 ± 0.04
C1=CC(c2ccncc2)CC1.F>>F[C@@H]1CC[C@@H](c2ccncc2)C1,-0.57 ± 0.04,2.11 ± 0.04
C1=CC(c2ccncc2)CC1.F>>F[C@@H]1CCC[C@H]1c1ccncc1,-0.55 ± 0.04,2.16 ± 0.04
C1=CC(c2ccncc2)CC1.F>>F[C@@]1([C@@H]2C=CCC2)C=CN=CC1,0.79 ± 0.04,2.49 ± 0.04
C1=CC(c2ccncc2)CC1.F>>F[C@@H]1CN=CC=C1[C@H]1C=CCC1,0.83 ± 0.04,2.84 ± 0.04
ClCC=C1NN1.N#CN1NNC1=S>>N#CN1NN=C1SC1(CCCl)NN1,-1.20 ± 0.04,1.19 ± 0.04
ClCC=C1NN1.N#CN1NNC1=S>>N#CN1NNC12S[NH+]1N[C-]1C2CCl,1.47 ± 0.04,2.07 ± 0.10